Loss of hydrogen fluoride, calculated (electronic energies, gas phase; products apart; closed-shell steps only; ±2 kJ/mol)

reaction energy, barrier in kJ/mol
CC(C)CCF → C=CC(C)C.F: +54, 262
NCOC(F)C(F)=S → F.NCOC(F)=C=S: +146, 315
CC/C(F)=N/OC → CC=C=NOC.F: +132, 313
C=C(N)C(C)CF → CC1CCC1=N.F: +56, 328
C=CC(C)(F)[SiH3] → C=CC(C)=[SiH2].F: +100, 282
C/C(S)=C(SC#N)\C(F)=C\O → C=C(S)C(=C=CO)SC#N.F: +120, 304